Easiest reactions found, calculated (gas phase, no zero-point energy; products apart; closed-shell steps only)

N#CCSCCCO
- C=C=N.OCCC=S: barrier 57 ± 1 kcal/mol   reaction energy 45 ± 1 kcal/mol
- N=C=CSCCCO: barrier 69 ± 1 kcal/mol   reaction energy 25 ± 1 kcal/mol
- OCCC1N[C]CS1: barrier 81 ± 1 kcal/mol   reaction energy 32 ± 1 kcal/mol

C=C(C)CSCC(F)F
- C=C(C)C.FC(F)C=S: barrier 42 ± 1 kcal/mol   reaction energy 26 ± 1 kcal/mol
- C=C(C)CS/C=C/F.F: barrier 69 ± 1 kcal/mol   reaction energy 23 ± 1 kcal/mol
- C=C(C)CS.C=C(F)F: barrier 80 ± 2 kcal/mol   reaction energy 28 ± 1 kcal/mol
- CC1CSCC(F)(F)C1: barrier 103 ± 1 kcal/mol   reaction energy -25 ± 1 kcal/mol

COCCSCc1ccc(C(F)(F)F)cc1
- COC[C@@H]1SCC2=CCC(C(F)(F)F)=C[C@H]21: barrier 85 ± 2 kcal/mol   reaction energy 13 ± 1 kcal/mol

NC(=O)CSCc1ccncc1
- N.O=C=CSCc1ccncc1: barrier 74 ± 1 kcal/mol   reaction energy 38 ± 1 kcal/mol
- N=C1CSC[C@@H]2C=CN=C[C@H]2O1: barrier 83 ± 1 kcal/mol   reaction energy 47 ± 1 kcal/mol
- CSCc1ccncc1.N=C=O: barrier 87 ± 1 kcal/mol   reaction energy 18 ± 1 kcal/mol
- O=C1CSC[C@@H]2C=CN=C[C@H]2N1: barrier 96 ± 1 kcal/mol   reaction energy 26 ± 1 kcal/mol

COC(=O)CSCOC(C)=O
- CO/C(O)=C\SCOC(C)=O: barrier 72 ± 1 kcal/mol   reaction energy 26 ± 1 kcal/mol
- C=C(O)OCSCC(=O)OC: barrier 73 ± 1 kcal/mol   reaction energy 27 ± 1 kcal/mol
- C=C=O.COC(=O)CSCO: barrier 75 ± 1 kcal/mol   reaction energy 37 ± 1 kcal/mol

CC(=O)CCSCS
- C=S.CC(=O)CCS: barrier 43 ± 1 kcal/mol   reaction energy 25 ± 1 kcal/mol
- C/C(O)=C\CSCS: barrier 70 ± 1 kcal/mol   reaction energy 10 ± 1 kcal/mol
- C=C(O)CCSCS: barrier 71 ± 1 kcal/mol   reaction energy 12 ± 1 kcal/mol
- C=C=O.CCSCS: barrier 91 ± 1 kcal/mol   reaction energy 28 ± 1 kcal/mol

COc1ccc(CSC)cc1
- C=C1C=CC(OC)=CC1.C=S: barrier 61 ± 1 kcal/mol   reaction energy 57 ± 1 kcal/mol
- C=S.COc1ccc(C)cc1: barrier 68 ± 2 kcal/mol   reaction energy 26 ± 1 kcal/mol
- COC1=CC2CSCC2=CC1: barrier 85 ± 2 kcal/mol   reaction energy 13 ± 1 kcal/mol

CC(=O)CSCc1cccs1
- C=C1CC=CS1.CC(=O)C=S: barrier 49 ± 1 kcal/mol   reaction energy 45 ± 1 kcal/mol
- C=C(C)O.S=Cc1cccs1: barrier 49 ± 1 kcal/mol   reaction energy 27 ± 1 kcal/mol
- CC1=CSCC2(CC=CS2)O1: barrier 54 ± 1 kcal/mol   reaction energy 15 ± 1 kcal/mol
- CC(=O)[C@@H]1SC[C@@]12C=CCS2: barrier 75 ± 1 kcal/mol   reaction energy 18 ± 1 kcal/mol
- CC(=O)CSCC=C=CC=S: barrier 102 ± 1 kcal/mol   reaction energy 48 ± 1 kcal/mol